Computed reactions and barriers (gas phase, no zero-point energy; relative to separate molecules; products apart, ions in contact; from a machine-learned potential)

C/[N:1]=C(/Br)[NH2:2].NC(CS)[C:4]#[CH:3] → C[N:1](C(Br)=[NH:2])[C:4](C(N)CS)=[CH2:3] (addition): broken N2–H5; formed N1–C4, H5–C3; energy change -141 ± 3 kJ/mol, barrier 149 ± 3 kJ/mol

N/[C:2](Br)=N\[CH3:1].NC(CS)[C:4]#[CH:3] → N[C@H](CS)[C:4]([C@@:2](N)(Br)N=[CH2:1])=[CH2:3] (addition): broken C1–H5; formed C2–C4, H5–C3; energy change -119 ± 3 kJ/mol, barrier 188 ± 3 kJ/mol

C#C/C=C\[CH2:4][O:3][CH:2](C=[CH2:1])CO → C#C/C=C\[CH:4]=[O:3].OC/[CH:2]=C/[CH3:1] (fragmentation): broken C2–O3, C4–H5; formed C1–H5; energy change +15 ± 2 kJ/mol, barrier 182 ± 2 kJ/mol

C#C/C=C\CO[CH:2](C=[CH2:1])[CH2:3][OH:4] → C#C/C=C\CO/[CH:2]=C\[CH3:1].[CH2:3]=[O:4] (loss of formaldehyde): broken C2–C3, O4–H5; formed C1–H5; energy change +79 ± 2 kJ/mol, barrier 205 ± 2 kJ/mol

C#C/[CH:4]=C\[CH2:3][O:2][CH:1](C=C)CO → C#C[CH2:4]C=[CH2:3].C=C[C:1](CO)=[O:2] (fragmentation): broken C1–H5, O2–C3; formed C4–H5; energy change +8 ± 2 kJ/mol, barrier 217 ± 2 kJ/mol

C=CC(CO)O[CH2:1]/C=C\C#[CH:2] → C=CC(CO)O/[CH:1]=C/C=C=[CH2:2] ([1,5] hydrogen shift): broken C1–H3; formed C2–H3; energy change -6 ± 2 kJ/mol, barrier 217 ± 2 kJ/mol

C=C[CH:1](c1ccncc1)[O:2][CH2:3]C=[CH2:4] → C(=[CH2:3])[CH3:4].C=C[C:1](c1ccncc1)=[O:2] (loss of propene): broken C1–H5, O2–C3; formed C4–H5; energy change -7 ± 4 kJ/mol, barrier 176 ± 4 kJ/mol

N[S:1][C:2]1(Cl)[CH2:3][C:4]1=O → N[S:1][C:4](=O)[C:2](Cl)=[CH2:3] (rearrangement): broken S1–C2, C3–C4; formed S1–C4; energy change -134 ± 2 kJ/mol, barrier 188 ± 2 kJ/mol

ClC1(S[NH2:1])C[C:2]1=[O:3] → Cl[C@@]12C[C@:2]1([OH:3])[NH:1]S2 (rearrangement): broken N1–H4; formed N1–C2, O3–H4; energy change +20 ± 2 kJ/mol, barrier 208 ± 2 kJ/mol

O=C1[C:3](Cl)([S:2][NH2:1])[CH2:4]1 → O=C([C:3](Cl)=[S:2])[CH2:4][NH2:1] (rearrangement): broken N1–S2, C3–C4; formed N1–C4; energy change -122 ± 2 kJ/mol, barrier 210 ± 9 kJ/mol

Cl[C:3]1([S:2][NH2:1])CC1=[O:4] → Cl[C:3]1=C([OH:4])C1.[NH:1]=[S:2] (fragmentation): broken N1–H5, S2–C3; formed O4–H5; energy change +266 ± 9 kJ/mol, barrier 255 ± 2 kJ/mol

FCC([CH2:3][C:2]#[CH:1])=[S:4] → FCc1[cH:3][cH:2][cH:1][s:4]1 (rearrangement): broken C3–H5; formed C1–S4, C2–H5; energy change -216 ± 2 kJ/mol, barrier 169 ± 2 kJ/mol

FC[C:3]([CH2:2]C#[CH:1])=[S:4] → FC[CH:3]1[CH:2]=C=[CH:1][S:4]1 (rearrangement): broken C2–H5; formed C1–S4, C3–H5; energy change +101 ± 9 kJ/mol, barrier 202 ± 2 kJ/mol

C#C[CH2:1]C(CF)=[S:2] → C#C/[CH:1]=C(\CF)[SH:2] ([1,3] hydrogen shift): broken C1–H3; formed S2–H3; energy change -11 ± 2 kJ/mol, barrier 229 ± 2 kJ/mol

FC[C:3](=S)[CH2:2]C#[CH:1] → FC[C:3](=S)[CH:1]=C=[CH2:2] ([1,3] shift of a group): broken C2–C3; formed C1–C3; energy change -21 ± 2 kJ/mol, barrier 231 ± 9 kJ/mol

F[CH2:4]C(C[C:2]#[CH:1])=[S:3] → F/[CH:4]=C1/C[CH:2]=[CH:1][S:3]1 (rearrangement): broken C4–H5; formed C1–S3, C2–H5; energy change -134 ± 2 kJ/mol, barrier 332 ± 3 kJ/mol

FC[C:3](C[C:2]#[CH:1])=[S:4] → FC[C:3]1=[CH:1][C:2](=[S:4])C1 (rearrangement): broken C3–S4; formed C1–C3, C2–S4; energy change -56 ± 2 kJ/mol, barrier 366 ± 2 kJ/mol

O=P(O)(O[SiH3-:1]Cl)[OH:2] → [H:3][H:4].[O-]P(O)(O[SiH2:1]Cl)=[O:2] (loss of hydrogen): broken Si1–H3, O2–H4; formed H3–H4; energy change -7 ± 2 kJ/mol, barrier 96 ± 2 kJ/mol

O=[P:3](O)([O:2][SiH3-:1]Cl)[OH:4] → Cl[SiH2:1][OH:2].O=[PH:3](O)[O-:4] (fragmentation): broken Si1–H5, O2–P3, O4–H6; formed H5–P3, O2–H6; energy change -2 ± 2 kJ/mol, barrier 155 ± 2 kJ/mol

O=[P:3]([O:2][SiH3-:1]Cl)([OH:4])[OH:5] → Cl[SiH3:1].O=[P:3](=[O:2])[O-:4].[OH2:5] (fragmentation): broken Si1–O2, P3–O5, O4–H6; formed O5–H6; energy change +160 ± 2 kJ/mol, barrier 244 ± 2 kJ/mol

C[C@@H:1]1[NH:2]C[SiH2][C@H](O)[O:3]1 → C/[CH:1]=[N:2]/C[SiH2]C(O)[OH:3] (rearrangement): broken C1–O3, N2–H4; formed O3–H4; energy change +11 ± 2 kJ/mol, barrier 184 ± 2 kJ/mol

C[C@@H]1NC[SiH2][C@H:1]([OH:2])[O:3]1 → CC(NC[SiH2][CH:1]=[O:2])[OH:3] (rearrangement): broken C1–O3, O2–H4; formed O3–H4; energy change +27 ± 2 kJ/mol, barrier 194 ± 2 kJ/mol

C[C@H]1O[C@@H:3]([OH:4])[SiH2:2]C[NH:1]1 → CC(O[CH:3]=[O:4])[NH+:1]1C[SiH-:2]1.[H:5][H:6] (loss of hydrogen): broken Si2–C3, Si2–H5, O4–H6; formed N1–Si2, H5–H6; energy change +156 ± 2 kJ/mol, barrier 265 ± 3 kJ/mol

C[C@@H:1]1NC[SiH2:2][C@H](O)[O:3]1 → C/[CH:1]=[NH+]/C[SiH-:2]C(O)[OH:3] (rearrangement): broken C1–O3, Si2–H4; formed O3–H4; energy change +175 ± 2 kJ/mol, barrier 269 ± 2 kJ/mol

O[C@@H]1O[C@H:2]([CH3:1])[NH:3]C[SiH2]1 → OC(O[CH:2]=[CH2:1])[SiH2]C[NH2:3] (rearrangement): broken C1–H4, C2–N3; formed N3–H4; energy change +74 ± 2 kJ/mol, barrier 320 ± 2 kJ/mol

CC(=S)/N=C/[SH:1].NC(N)=[CH:2]CF → CC(=S)/N=C/[S-:1].NC(=[NH2+])[CH2:2]CF (hydrogen transfer between molecules): broken S1–H3; formed H3–C2; energy change -109 ± 4 kJ/mol, barrier -11 ± 4 kJ/mol

CC(/N=[CH:2]/S)=[S:1].N[C:3](N)=[CH:4]CF → CC1=N[C@@H:2](S)[C:3](N)(N)[C@H:4](CF)[S:1]1 ([4+2] cycloaddition): formed S1–C4, C2–C3; energy change -127 ± 4 kJ/mol, barrier 71 ± 4 kJ/mol

C[C:1](/N=C/S)=[S:2].NC([NH2:3])=[CH:4]CF → C[C@H:1](/N=C/S)[S:2][C@@H:4](CF)C(N)=[NH:3] (addition): broken N3–H5; formed C1–H5, S2–C4; energy change -71 ± 4 kJ/mol, barrier 112 ± 4 kJ/mol

CC(/N=[CH:2]/S)=[S:1].NC(N)=C[CH2:3]F → C/C(=N/[C@@H:2](S)[C@H:3](F)C=C(N)N)[SH:1] (addition): broken C3–H4; formed S1–H4, C2–C3; energy change -79 ± 4 kJ/mol, barrier 166 ± 4 kJ/mol

N/C(CCF)=C1/[CH2:1][S:2]1 → [NH2+]=C(CCF)C(=[CH2:1])[S-:2] (ring opening): broken C1–S2; energy change 0 ± 2 kJ/mol, barrier 98 ± 9 kJ/mol

N/C(=C1/CS1)[CH2:1][CH2:2][F:3] → N/C(=C1/CS1)[CH:1]=[CH2:2].[FH:3] (loss of hydrogen fluoride): broken C1–H4, C2–F3; formed F3–H4; energy change +42 ± 2 kJ/mol, barrier 255 ± 2 kJ/mol

N/C(CCF)=[C:1]1/[CH2:2][S:3]1 → NC(CCF)=[C:1]=[CH:2][SH:3] (rearrangement): broken C1–S3, C2–H4; formed S3–H4; energy change +41 ± 2 kJ/mol, barrier 277 ± 9 kJ/mol

C=C[CH:1]([O:2]C/C=C\C)[SH:3] → C/C=C\C[OH:2].C=C[CH:1]=[S:3] (fragmentation): broken C1–O2, S3–H4; formed O2–H4; energy change +51 ± 3 kJ/mol, barrier 162 ± 3 kJ/mol

C=C[CH:1](S)[O:2][CH2:3]/C=[CH:4]\C → C=C[C:1](S)=[O:2].C[CH2:4]C=[CH2:3] (fragmentation): broken C1–H5, O2–C3; formed C4–H5; energy change -24 ± 3 kJ/mol, barrier 187 ± 3 kJ/mol

C/[CH:4]=C\[CH2:3]OC(S)[CH:2]=[CH2:1] → C[C@@H:4]1C=[CH:3]O[C@H](S)[CH2:2][CH2:1]1 (rearrangement): broken C3–H5; formed C1–C4, C2–H5; energy change -87 ± 3 kJ/mol, barrier 216 ± 3 kJ/mol

C=CC(OC/[CH:1]=[CH:2]\C)[SH:3] → C=C[C@@H]1OC[CH2:1][C@@H:2](C)[S:3]1 (rearrangement): broken S3–H4; formed C1–H4, C2–S3; energy change -84 ± 3 kJ/mol, barrier 254 ± 9 kJ/mol

C=CC(S)[O:1][CH2:2]/C=C\[CH3:3] → C(C=[CH2:3])=[CH2:2].C=CC(S)[OH:1] (loss of butadiene): broken O1–C2, C3–H4; formed O1–H4; energy change +51 ± 3 kJ/mol, barrier 281 ± 3 kJ/mol

COCCB/[CH:1]=C\[OH:2] → COCCB[CH2:1]C=[O:2] (rearrangement): broken O2–H3; formed C1–H3; energy change -1 ± 2 kJ/mol, barrier 217 ± 2 kJ/mol

N[C@]1(F)N(O)[S:3][C@@H:2]1[NH2:1] → NC(F)(N(O)[SH:3])[CH:2]=[NH:1] (rearrangement): broken N1–H4, C2–S3; formed S3–H4; energy change +11 ± 2 kJ/mol, barrier 146 ± 2 kJ/mol

N[C@@]1(F)[C@@H:1](N)[S:2][N:3]1[OH:4] → N[C@@](F)([C@H:1](N)[OH:4])[N:3]=[S:2] (rearrangement): broken C1–S2, N3–O4; formed C1–O4; energy change -77 ± 9 kJ/mol, barrier 151 ± 3 kJ/mol

N[C@@H]1[C@@](N)(F)[N:2]([OH:3])[S:1]1 → N[C@H]([C@@](N)(F)[N:2]=[O:3])[SH:1] (rearrangement): broken S1–N2, O3–H4; formed S1–H4; energy change +5 ± 2 kJ/mol, barrier 210 ± 2 kJ/mol